Calculated barriers (gas phase, no zero-point energy; closed-shell steps only; from a machine-learned potential, ±0.6 kcal/mol)

# C=C(F)O/C=C/CCO
- C=C(F)OC1CCCO1: Ea = 66.5 kcal/mol
- C=C(F)O/C=C/C.C=O: Ea = 93.5 kcal/mol